Calculated start, saddle point and product (electronic energies, gas phase; from a machine-learned potential, ±0.6 kcal/mol)

CC(=O)/C=C(\O)CC(=O)O → C/C(O)=C/C(=O)CC(=O)O ([1,5] hydrogen shift)

Start (Å)
C -1.50 2.79 0.34
C -0.42 1.77 0.59
O 0.35 1.90 1.55
C -0.32 0.65 -0.32
C 0.65 -0.28 -0.15
O 1.54 -0.23 0.83
C 0.84 -1.46 -1.06
C 0.82 -2.77 -0.30
O 1.65 -3.62 -0.38
O -0.29 -2.87 0.46
H -1.62 3.42 1.22
H -2.44 2.31 0.08
H -1.20 3.42 -0.50
H -1.02 0.56 -1.13
H 1.32 0.58 1.35
H 1.80 -1.39 -1.56
H 0.05 -1.48 -1.80
H -0.22 -3.72 0.92

Saddle point (Å), 3.6 kcal/mol above the start
C -1.45 2.80 0.38
C -0.43 1.72 0.52
O 0.41 1.81 1.49
C -0.36 0.64 -0.37
C 0.65 -0.30 -0.16
O 1.47 -0.18 0.82
C 0.85 -1.49 -1.06
C 0.84 -2.79 -0.29
O 1.68 -3.64 -0.36
O -0.27 -2.90 0.47
H -1.52 3.36 1.30
H -2.42 2.38 0.12
H -1.14 3.47 -0.42
H -1.06 0.54 -1.18
H 1.08 0.84 1.33
H 1.81 -1.40 -1.56
H 0.06 -1.52 -1.81
H -0.20 -3.74 0.93

Product (Å), -0.2 kcal/mol from the start
C -1.36 2.84 0.25
C -0.34 1.77 0.39
O 0.56 2.00 1.32
C -0.33 0.63 -0.37
C 0.68 -0.37 -0.16
O 1.57 -0.25 0.70
C 0.67 -1.61 -1.03
C 0.77 -2.86 -0.18
O 1.61 -3.71 -0.27
O -0.25 -2.92 0.70
H -1.89 2.96 1.20
H -2.08 2.61 -0.53
H -0.87 3.79 0.02
H -1.10 0.48 -1.11
H 1.17 1.22 1.32
H 1.54 -1.59 -1.68
H -0.23 -1.66 -1.63
H -0.12 -3.73 1.21

Changing bonds at start, saddle and product (Å; atoms numbered as listed): O6–H15 0.99, 1.21, 1.64; O3–H15 1.65, 1.19, 0.99


COCCCCCS → C=S.CCCCOC

Start (Å)
C 3.29 -1.67 0.49
O 2.45 -1.25 -0.56
C 1.34 -0.53 -0.08
C 0.48 -0.13 -1.26
C -0.66 0.80 -0.87
C -1.69 0.17 0.05
C -2.86 1.08 0.37
S -2.42 2.55 1.35
H 2.75 -2.32 1.19
H 3.68 -0.81 1.05
H 4.12 -2.22 0.06
H 1.68 0.37 0.46
H 0.78 -1.15 0.63
H 1.12 0.36 -1.99
H 0.09 -1.03 -1.73
H -0.26 1.70 -0.40
H -1.17 1.13 -1.78
H -2.09 -0.74 -0.43
H -1.23 -0.15 0.98
H -3.65 0.54 0.90
H -3.30 1.49 -0.54
H -2.06 1.88 2.45

Saddle point (Å), 82.2 kcal/mol above the start
C 3.33 -1.64 0.77
O 2.53 -1.22 -0.31
C 1.45 -0.43 0.12
C 0.64 -0.04 -1.10
C -0.56 0.84 -0.76
C -1.64 0.09 -0.01
C -3.22 1.19 0.21
S -3.08 2.59 1.32
H 2.75 -2.23 1.49
H 3.77 -0.78 1.29
H 4.13 -2.26 0.36
H 1.82 0.47 0.63
H 0.84 -0.99 0.84
H 1.30 0.51 -1.78
H 0.32 -0.94 -1.62
H -0.25 1.71 -0.17
H -0.99 1.24 -1.68
H -2.17 -0.65 -0.59
H -1.32 -0.33 0.94
H -3.89 0.40 0.52
H -3.27 1.43 -0.85
H -2.14 1.14 0.74

Product (Å), 25.6 kcal/mol from the start
C 3.64 -1.84 0.68
O 2.81 -1.41 -0.37
C 1.75 -0.61 0.11
C 0.90 -0.18 -1.07
C -0.27 0.72 -0.67
C -1.36 -0.01 0.10
C -4.66 2.11 0.27
S -4.47 3.37 1.25
H 3.09 -2.43 1.41
H 4.09 -0.98 1.20
H 4.43 -2.44 0.24
H 2.15 0.27 0.63
H 1.16 -1.18 0.84
H 1.55 0.34 -1.77
H 0.53 -1.07 -1.58
H 0.11 1.56 -0.08
H -0.69 1.15 -1.58
H -1.75 -0.84 -0.49
H -0.99 -0.41 1.04
H -5.04 1.16 0.63
H -4.42 2.16 -0.79
H -2.19 0.66 0.33

Changing bonds at start, saddle and product (Å; atoms numbered as listed): C6–C7 1.52, 1.94, 3.93; S8–H22 1.34, 1.82, 3.66; C6–H22 2.98, 1.38, 1.09


CNC(C)(C)C(N)O → CNC(C)(C)C=O.N (loss of ammonia)

Start (Å)
C -1.48 -0.71 -1.72
N -1.18 -0.41 -0.32
C 0.24 -0.12 -0.02
C 0.71 1.07 -0.85
C 1.16 -1.32 -0.25
C 0.26 0.23 1.49
N -0.58 1.37 1.75
O 1.56 0.51 1.95
H -2.52 -1.01 -1.78
H -0.87 -1.51 -2.15
H -1.35 0.18 -2.32
H -1.45 -1.21 0.24
H 0.79 0.80 -1.90
H 1.70 1.37 -0.52
H 0.03 1.91 -0.75
H 2.17 -1.08 0.07
H 0.81 -2.18 0.33
H 1.18 -1.59 -1.30
H -0.04 -0.68 2.03
H -0.82 1.41 2.73
H -1.43 1.29 1.21
H 1.68 1.45 1.82

Saddle point (Å), 39.2 kcal/mol above the start
C -1.55 -0.71 -1.62
N -1.15 -0.38 -0.25
C 0.29 -0.17 -0.04
C 0.78 0.98 -0.90
C 1.15 -1.41 -0.30
C 0.46 0.17 1.46
N -0.39 1.40 1.81
O 1.65 0.67 1.84
H -2.61 -0.94 -1.63
H -1.01 -1.55 -2.06
H -1.40 0.16 -2.26
H -1.44 -1.15 0.35
H 0.85 0.68 -1.94
H 1.77 1.28 -0.55
H 0.11 1.84 -0.85
H 2.18 -1.20 -0.02
H 0.79 -2.25 0.31
H 1.12 -1.70 -1.34
H 0.08 -0.69 2.05
H -0.93 1.29 2.66
H -0.98 1.73 1.05
H 0.75 1.73 1.98

Product (Å), 7.3 kcal/mol from the start
C -1.40 -0.31 -1.22
N -0.72 -0.62 0.03
C 0.75 -0.51 -0.00
C 1.17 0.86 -0.53
C 1.43 -1.63 -0.78
C 1.15 -0.55 1.47
N -1.58 2.14 1.45
O 1.87 -1.38 1.96
H -2.45 -0.58 -1.12
H -1.00 -0.84 -2.09
H -1.35 0.76 -1.42
H -0.95 -1.56 0.31
H 0.97 0.94 -1.59
H 2.24 1.00 -0.38
H 0.64 1.66 -0.00
H 2.51 -1.52 -0.75
H 1.19 -2.60 -0.34
H 1.12 -1.61 -1.82
H 0.70 0.26 2.07
H -1.89 2.15 2.42
H -1.51 1.16 1.17
H -2.33 2.55 0.91

Bond lengths, start to saddle to product (Å; atoms in order): C6–N7 1.44, 1.53, 3.83; O8–H22 0.96, 1.40, 5.85; N7–H22 2.26, 1.19, 1.01